Loss of hydrogen chloride: 6 computed examples (gas phase, no zero-point energy; products apart; closed-shell steps only; ±0.6 kcal/mol)

barrier, reaction energy in kcal/mol
C=C(Cl)C/C(=N\C)SC → C#CC/C(=N\C)SC.Cl: 71.5, +31.3
NC(Cl)(C#CBr)C(=O)Br → Cl.N=C(C#CBr)C(=O)Br: 31.5, +11.4
C=C1SC/C1=C(/O)Cl → C=C1SCC1=C=O.Cl: 51.4, +14.2
C=N[C@@]1(C)C[C@@H]1[C@H](N)Cl → C=N[C@@]1(C)C[C@@H]1C=N.Cl: 19.4, +16.6
COC(Cl)(OC)OC → COC1(OC)CO1.Cl: 51.9, +27.9
P[C@@]1(Cl)OC[C@@H](Cl)S1 → Cl.P=C1OCC(Cl)S1: 28.9, +9.6